Computed reactions, easiest found (gas phase, electronic energies; products apart; from a machine-learned potential, ±0.8 kcal/mol)

Reactions of CB1CN1C(C)C
1. CBCN=C(C)C; Ea = 29 kcal/mol   ΔE = +11 kcal/mol
2. C[BH-]1C=[N+]1C(C)C; Ea = 53 kcal/mol   ΔE = +19 kcal/mol  ([1,2] hydrogen shift)
3. C=BN(C)C(C)C; Ea = 67 kcal/mol   ΔE = +6 kcal/mol


Reactions of CCC1=C(C(C)=N)ONCS1
1. C=N.CCC(=S)C(=O)C(C)=N; Ea = 20 kcal/mol   ΔE = -9 kcal/mol  (retro-[4+2] cycloaddition)
2. C/C=C1/SCNO/C1=C(\C)N; Ea = 35 kcal/mol   ΔE = +4 kcal/mol  ([1,5] hydrogen shift)
3. C=NOC(C(C)=N)C(=S)CC; Ea = 56 kcal/mol   ΔE = +9 kcal/mol
4. C=C1SCNO/C1=C(\C)NC; Ea = 79 kcal/mol   ΔE = +14 kcal/mol  ([1,5] shift of a group)


Reactions of CCSC(O)/C(C)=C(\C)N
1. C/C(N)=C(/C)C=O.CCS; Ea = 35 kcal/mol   ΔE = +5 kcal/mol